Calculated relative energies of isomers, kJ/mol (gas phase, electronic energies; best shapes found; from a machine-learned potential)

| isomer | energy |
|---|---|
| C/N=C1\CCC(Cl)=C1F | 0 |
| C=NC1=C(F)C(Cl)CC1 | 19 ± 3 |
| CNC1=C(F)C(Cl)=CC1 | 26 ± 3 |
| C=[NH+][C-]1CCC(Cl)=C1F | 121 ± 3 |
| C/N=C1\C[C@@H]2[C@H](Cl)[C@]12F | 144 ± 3 |
| C/C=C(/Cl)C(F)=C=NC | 144 ± 3 |

| isomer | energy |
|---|---|
| C=N/N=C1\NC(C)C(=O)O1 | 0 |
| C=[NH+][N-]C1=NC(C)C(=O)O1 | 48 ± 3 |
| C=N/N=c1\[nH]c(C)c(O)o1 | 91 ± 3 |

| isomer | energy |
|---|---|
| CC(=O)CB1C=C1 | 0 |
| C/C(O)=C/B1C=C1 | 11 ± 2 |
| C#CBCC(C)=O | 33 ± 2 |
| C=CB=CC(C)=O | 46 ± 2 |
| C=C/B=C/C(C)=O | 47 ± 2 |
| C=C(O)CB1C=C1 | 53 ± 2 |
| C=[B-]1C=[O+]C(=C)C1 | 82 ± 2 |

| isomer | energy |
|---|---|
| CC[C@@]1(F)C(C=N)=NO[C@@H]1C | 0 |
| CC[C@]1(F)[C@@H](C)N=C[C@H]1N=O | 82 ± 3 |
| C=CC(F)(CC)/C(C=N)=N/O | 92 ± 3 |
| CC/C(F)=C/CO/N=C\C=N | 110 ± 3 |
| C=C[C@@](F)(CC)C1=NO[C@H]1N | 116 ± 3 |
| C=C[C@@](F)(CC)[C@@H](C=N)N=O | 153 ± 3 |

| isomer | energy |
|---|---|
| Cc1cccs1 | 0 |
| C=C=CC(C)=S | 183 ± 2 |
| C#C/C=C(\C)S | 203 ± 2 |
| C#CCC(C)=S | 210 ± 2 |
| C#CCC(=C)S | 225 ± 2 |
| CC1C=C=CS1 | 319 ± 9 |

| isomer | energy |
|---|---|
| O=S([O-])CCl | 0 |
| [O-]/S(O)=C/Cl | 144 ± 2 |
| [O-]/S(O)=C\Cl | 152 ± 1 |